O=CC1CN1 with 5 partners: lowest computed barriers found (gas phase, electronic energies; relative to the pair in contact; products in contact; from a machine-learned potential, ±2 kJ/mol)

| partner | products | barrier (kJ/mol) | reaction energy (kJ/mol) |
|---|---|---|---|
| methaniminium | C=N.O=CC1C[NH2+]1 | 3 | -6 |
| hydroxide | O.O=[C-]C1CN1 | 21 | +8 |
| nitronium | C=[NH+]/C=C\O[N+](=O)[O-] | 57 | -122 |
| nitrite | [NH-]C(C=O)CON=O | 186 | +119 |
| methoxymethyl cation | C/[O+]=C\C1CN1.C=O | 224 | 0 |